Reactions found by calculation (gas phase, electronic energies; relative to the pair in contact; products in contact)

reactant: F[CH:1]=[C:2]=[O:3].O=[N+:4]=[O:5]
product: F[CH:1]1[C:2](=[O:5])[O:3]1.[O+]#[N:4]
bonds: broken N4-O5; formed C1-O3, C2-O5
barrier: 9.1 ± 2.1 kcal/mol
reaction energy: -55.9 ± 2.1 kcal/mol


reactant: O=C=C[C:1](=O)[OH:2].O=[N+:3]=O
product: O=C=C[C:1]#[O+].O=[N+:3]([O-])[OH:2]
bonds: broken C1-O2; formed O2-N3
barrier: 25.7 ± 0.6 kcal/mol
reaction energy: +11.8 ± 0.6 kcal/mol